[1,5] shift of a group: 12 computed examples (electronic energies, gas phase; closed-shell steps only; machine-learned potential)

barrier, reaction energy in kcal/mol
C1=CC=C2C[SiH]2C=1>>C=C1C=CC2=C[SiH]12  7.0 ± 0.6  -13.1 ± 0.5
CC(=O)OC/N=C(/[O-])F>>CC([O-])(F)OCN=C=O  15.3 ± 0.6  12.8 ± 0.6
C/C=N/C(=C\CCl)NO>>C=C/C(=N\C(C)Cl)NO  23.9 ± 0.6  -5.0 ± 0.6
C=N/C(C)=C(/C)CCl>>C=C(C)/C(C)=N\CCl  31.8 ± 0.6  0.0 ± 0.6
CC1(O)C=NN=C1CO>>CC1N=NC(CO)=C1O  43.0 ± 0.6  -3.4 ± 0.6
C/N=C(/OC)C1=CC=CC1N>>C/N=C(/OC)C1=CC(N)C=C1  44.0 ± 0.8  2.1 ± 0.8
C=C(Cl)/N=C(/CC)N=O>>C=C=N/C(CC)=N\OCl  45.2 ± 2.1  29.8 ± 2.1
C/C(F)=N\C#CC(N)F>>CC(F)(F)N=C=C=CN  49.2 ± 0.6  -5.1 ± 0.6
CC1(O)C=NN=C1CO>>CC1=C(CO)N=NC1O  49.6 ± 0.6  2.8 ± 0.6
C=CC(=C=C(C)F)CC>>CC#C/C(=C\CF)CC  71.7 ± 0.6  -1.4 ± 0.6
O=CC1=NC(C=O)C1>>O=CO/C=C1\CC=N1  86.6 ± 0.6  1.5 ± 0.6
C=CC(=C=C(C)F)CC>>CC/C=C(\C#CF)CC  89.8 ± 0.6  18.1 ± 0.6